Computed barriers and reaction energies (gas phase, no zero-point energy; relative to separate molecules; ±1 kcal/mol)

CC(=O)[c:1]1occ[cH:2]1.c1c[cH:4]cn[cH:3]1>>CC(=O)[C@@:1]12OC=C[C@@H:2]1[C@H:4]1C=C[C@@H:3]2N=C1
formed C1–C3, C2–C4
barrier 38 kcal/mol   ΔE 13 kcal/mol

CC(=O)[c:1]1occ[cH:2]1.c1c[cH:4]cn[cH:3]1>>CC(=O)[C@:1]12OC=C[C@H:2]1[C@H:4]1C=C[C@@H:3]2N=C1
formed C1–C3, C2–C4
barrier 38 kcal/mol   ΔE 13 kcal/mol

CC(=O)[c:1]1cc[cH:2]o1.c1c[cH:4][cH:3]cn1>>CC(=O)[C@@:1]12C=C[C@@H:2](O1)[C@H:3]1C=NC=C[C@@H:4]21
formed C1–C4, C2–C3
barrier 39 kcal/mol   ΔE 22 kcal/mol

CC(=O)[c:1]1cc[cH:2]o1.c1cn[cH:4][cH:3]c1>>CC(=O)[C@:1]12C=C[C@H:2](O1)[C@H:3]1C=CC=N[C@@H:4]21
formed C1–C4, C2–C3
barrier 40 kcal/mol   ΔE 21 kcal/mol

CC(c1occ[cH:2]1)=[O:1].c1cnc[cH:3]c1>>C/C(=C1\OC=C[CH2:2]1)[O:1][c:3]1cccnc1
broken C3–H4; formed O1–C3, C2–H4
barrier 74 kcal/mol   ΔE 15 kcal/mol